Isomers, calculated energies in kJ/mol (electronic energies, gas phase; best shapes found)

isomer,energy
BNC(C)C(C)(C)C,0
[BH3-]/[NH+]=C(/C)C(C)(C)C,122 ± 2
[BH3-][NH2+]C(=C)C(C)(C)C,154 ± 2

isomer,energy
CC1=[NH+]CCC1,0
C=CCC(C)=[NH2+],76 ± 2
C=C1CCC[NH2+]1,83 ± 2
CC1=[NH+]C(C)C1,95 ± 2
C=C/C=C(\C)[NH3+],142 ± 2
[CH2+]/C=C\C(C)N,274 ± 2

isomer,energy
C=C1COC(C)C1=C,0
C=C1CCOCC1=C,1 ± 1
C=C1CO[C@@H]2C[C@]12C,41 ± 1
CC(CC=O)=C1CC1,68 ± 1
C[C@]12[C@@H]3OC[C@@]1(C)[C@@H]32,99 ± 2
C=C(CO)C1(C)C=C1,186 ± 1
CC1=C2COC(C1)C2,288 ± 8

isomer,energy
CC[C@@H](O)[C@H](C)CC#N,0
CC[C@@H](O)[C@H](C)C=C=N,118 ± 3
CC[C@H]1ON[C]C[C@H]1C,296 ± 3

isomer,energy
CCC1(CBr)CCNC1,0
C=NCC(C)(CC)CBr,48 ± 3
C=NCCC(CC)CBr,58 ± 3
CCNC/C(=C\Br)CC,70 ± 3
CC/C(=C\Br)CCNC,77 ± 3
CCC1(CBr)[CH-]C[NH2+]C1,276 ± 3

isomer,energy
C/C(Br)=C\C(=N)F,0
C=C(Br)/C=C(\N)F,36 ± 2
NC1(F)C=C(Br)C1,66 ± 2

isomer,energy
CCCC1(CC)SS1,0
C/C=C(/CCC)SS,12 ± 2
CCCC1C(C)S1=S,55 ± 2

isomer,energy
C#CCC1=[NH+]CCC1,0
C=CCC1=[NH+]C(=C)C1,67 ± 2
C#CCC(=[NH2+])CC=C,84 ± 2

isomer,energy
N#Cc1ccc(CC=[NH2+])cc1,0
C=[NH+]Cc1ccc(C#N)cc1,48 ± 3
N#CC1=CC/C(=C\C=[NH2+])C=C1,70 ± 3
N#CC1=C[C@@H]2[NH+]=CC[C@H]2C=C1,118 ± 3

isomer,energy
CC(=O)C=N,0
C=C(O)C=N,16 ± 2
[C-]#[N+]C(C)O,60 ± 2
CC1=NC1O,116 ± 2
CC1(O)C=N1,132 ± 2
[CH]/N=C(/C)O,186 ± 2